Calculated reactions, lowest barriers found (electronic energies, gas phase; relative to the pair in contact; products in contact; ±3 kJ/mol)

reactant: C=[N+]([O-])[O-].C[Si](C)(C)CBr
product: C=[N+]([O-])OC[Si](C)(C)C.[Br-]
barrier: 54 kJ/mol
reaction energy: -41 kJ/mol

reactant: C=[N+]([O-])[O-].C[Si](C)(C)CBr
product: C[N+](=O)[O-].[CH2-][Si](C)(C)CBr
barrier: 135 kJ/mol
reaction energy: 129 kJ/mol